Easiest reactions found, calculated (electronic energies, gas phase; products apart; closed-shell steps only)

reaction, barrier, reaction energy (kcal/mol)
COC(=N)C1(C)CCC1=N >> CC1(C#N)CCC1=N.CO  67.0 ± 0.7  15.4 ± 0.7
COC(=N)C1(C)CCC1=N >> COC(=N)C1(C)[C]NCC1  69.4 ± 2.1  19.4 ± 0.7
COC(=N)C1(C)CCC1=N >> CCC(C)(C#N)C(=N)OC  87.4 ± 0.7  -18.0 ± 0.7
CO/C=C(\C)SNO >> COCC(C)=S.N=O  35.5 ± 0.6  24.6 ± 2.1
CO/C=C(\C)SNO >> COC(O)C(C)=S=N  46.1 ± 2.1  -19.6 ± 0.6
CO/C=C(\C)SNO >> CO/C=C(\C)S.N=O  56.6 ± 0.6  26.5 ± 0.6
CO/C=C(\C)SNO >> CO[C@H]1ONS[C@@H]1C  57.5 ± 0.6  -14.4 ± 0.6
c1csc(-c2cnc[nH]2)c1 >> C1=NCN=C1c1cccs1  50.2 ± 0.7  13.1 ± 0.7
CC(=N)C=C(F)F >> CC(N)=C=C(F)F  60.8 ± 0.5  19.8 ± 0.5
CC(=N)C=C(F)F >> CC1=NC1C(F)F  77.8 ± 2.1  16.8 ± 0.5
CC(=N)C=C(F)F >> CC(=N)C#CF.F  92.5 ± 0.5  46.0 ± 0.5
CC(=N)C=C(F)F >> C=C(F)F.CC#N  96.0 ± 0.5  6.8 ± 0.5
CC(=N)C=C(F)F >> C.N#CC=C(F)F  104.6 ± 0.5  7.8 ± 0.5